Isomers by computed energy, kcal/mol (electronic energies, gas phase; best shapes found; ±0.6 kcal/mol)

| isomer | energy |
|---|---|
| CC1C=C(Cl)C(=O)O1 | 0.0 |
| CC1=CC(Cl)C(=O)O1 | 2.0 |
| CC(=O)CC(Cl)=C=O | 25.3 |
| C[C@@]12C[C@]1(Cl)C(=O)O2 | 32.9 |
| C=C(O)CC(Cl)=C=O | 37.5 |
| CC(=O)C1(Cl)CC1=O | 40.1 |